Partners for CC(=O)Oc1ccc[nH]1: lowest computed barriers found (gas phase, no zero-point energy; reactants and products apart; from a machine-learned potential, ±0.8 kcal/mol)

barrier and reaction energy in kcal/mol
phosphaethene → CC(=O)O[C@]12C=C[C@H](N1)PC2   8.4   -16.9
dimethylborane → CB(C)C1CC=C(OC(C)=O)N1   13.6   -8.7
formonitrile oxide → CC(=O)OC1=C[C@H]2C=NO[C@H]2N1   18.3   -28.1
boron trifluoride → CC(=O)F.FB(F)Oc1ccc[nH]1   22.0   9.3
methylamine → CNC(C)=O.Oc1ccc[nH]1   28.3   -5.8
silane → CC(=O)OC1([SiH3])C=CCN1   37.1   -5.8